Isomers, calculated energies in kcal/mol (electronic energies, gas phase; best shapes found; ±0.4 kcal/mol)

isomer,energy
C[B-]1(C#[O+])CP1,0.0
C[B-]12CP1C2=[OH+],7.6
CBCP=C=O,8.8
CC(=O)B1CP1,26.5